Addition: 15 computed examples (gas phase, no zero-point energy; relative to separate molecules; closed-shell steps only; machine-learned potential, ±0.7 kcal/mol)

barrier, reaction energy in kcal/mol
- CBC1=CCN1.FC1NC1=S → CBC1=NC[C@@H]1S[C@H]1N[C@H]1F: 19.2, -26.5
- CCC(F)=C=N.N=C=C(N)N → CCC(F)(C=N)C(N)(N)C#N: 23.4, -67.8
- N/N=C/C[SiH3].NC(=S)C1=CC1 → N=N[C@@H](C[SiH3])[C@](N)(S)C1=CC1: 26.6, 1.9
- N#CCN=C=O.OCC1(S)C=C1 → N#CC/N=C(/O)SC1(CO)C=C1: 35.7, -8.4
- CON(C)C=S.[SiH3]C1=NN1 → CON(C)C(S)N1NC1=[SiH2]: 36.0, 10.1
- C=P.N#CC1CN1 → PCN=C=C1CN1: 40.7, 19.9
- C1=CCC=C1.C1CN1 → C1=CC(N2CC2)CC1: 42.1, -16.4
- COc1ccc(C2CN2)cc1.Cl → COC1=CC=C([C@@H]2CN2)C[C@H]1Cl: 45.1, 11.8
- C1=CCC=C1.CC(=O)C1CN1 → O=C(C[C@@H]1C=CCC1)[C@H]1CN1: 50.0, -18.7
- C=C(C)C1CN1.CNC → C[C@@H](CN(C)C)[C@H]1CN1: 50.2, -18.2
- C=CC(C)OP.CNN(C)CS → CNN(C)CS[C@@H](C)[C@@H](C)OP: 53.1, -20.8
- C=COC.[SiH3]C1CN1 → COCCN1CC1[SiH3]: 58.3, -17.1
- C=CC=C.OCC1CN1 → C/C=C\C[C@@H]1N[C@H]1CO: 60.8, -22.9
- C=CC(=C)OC.SC1CN1 → C=C[C@@H](CS[C@@H]1CN1)OC: 69.1, -16.0
- C1CC1C1CN1.C=COC → CO[C@@H](C)C1([C@H]2CN2)CC1: 89.1, -22.9